Substituent effects on [R]C=CN(C)C with ozone ([3+2] cycloaddition), computed (electronic energies, gas phase; relative to separate molecules; lowest routes found; machine-learned potential, ±0.8 kcal/mol)

R = acetyl: CC(=O)/C=C/N(C)C.O=[O+][O-] → CC(=O)[C@@H]1OOO[C@H]1N(C)C

barrier, reaction energy (kcal/mol)
4-pyridyl: -4.0, -52.8
acetyl: -3.1, -48.5
amino: -2.1, -64.0
methylsulfinyl: -1.3, -52.0
methoxycarbonyl: -1.3, -46.0
formyl: -1.2, -45.5
methylsulfonyl: 0.3, -47.6